Computed reactions and barriers (electronic energies, gas phase; relative to the pair in contact; products in contact; machine-learned potential, ±0.02 eV)

reactant: N#[C-:2].O=[C:1](F)CF
product: N#[C:2][C:1]([O-])(F)CF
bonds: formed C1–C2
barrier: 0.21 eV
reaction energy: -0.35 eV

reactant: N#[C-:2].O=C(F)[CH2:1]F
product: N#[CH:2].[O-]/C(F)=[CH:1]\F
bonds: broken C1–H3; formed H3–C2
barrier: 0.50 eV
reaction energy: +0.13 eV

reactant: N#[C-:4].O=[C:2](F)[CH2:1][F:3]
product: N#[C:4][CH2:1][C:2]([O-])(F)[F:3]
bonds: broken C1–F3; formed C1–C4, C2–F3
barrier: 0.68 eV
reaction energy: -1.32 eV

reactant: O=C(F)[CH2:1]F.[C-]#[N:2]
product: [C-]#[NH+:2].[O-]/C(F)=[CH:1]\F
bonds: broken C1–H3; formed H3–N2
barrier: 0.92 eV
reaction energy: +0.84 eV

reactant: O=[C:2](F)[CH2:1][F:3].[C-]#[N:4]
product: [C-]#[N+:4][CH2:1][C:2]([O-])(F)[F:3]
bonds: broken C1–F3; formed C1–N4, C2–F3
barrier: 0.96 eV
reaction energy: -0.30 eV

reactant: C[C+:3](C)C.O=CC[C:1](=O)[F:2]
product: C[C:3](C)(C)[F:2].O=CC[C:1]#[O+]
bonds: broken C1–F2; formed F2–C3
barrier: 0.51 eV
reaction energy: +0.37 eV